Calculated reactions, lowest barriers found (gas phase, no zero-point energy; reactants and products apart; closed-shell steps only)

Reactant: CCC1C=NNC1
Product: CCC1=C[N-][NH2+]C1
Reaction energy: 39 ± 1 kcal/mol
Barrier: 60 ± 1 kcal/mol

Reactant: CCC1C=NNC1
Product: CCC1C=[NH+][N-]C1
Reaction energy: 24 ± 1 kcal/mol
Barrier: 66 ± 1 kcal/mol

Reactant: CCC1C=NNC1
Product: C=[NH+][N-]/C=C/CC
Reaction energy: 37 ± 1 kcal/mol
Barrier: 66 ± 1 kcal/mol

Reactant: CCC1C=NNC1
Product: C1=CNNC1.C=C
Reaction energy: 40 ± 1 kcal/mol
Barrier: 72 ± 1 kcal/mol

Reactant: CCC1C=NNC1
Product: CCC1[C]NNC1
Reaction energy: 37 ± 1 kcal/mol
Barrier: 75 ± 1 kcal/mol

Reactant: CCC1C=NNC1
Product: CCC1CN=NC1
Reaction energy: 1 ± 1 kcal/mol
Barrier: 109 ± 2 kcal/mol


Reactant: N#C[C@@H]1C=CC[C@H]1F
Product: F.N#CC1=CCC=C1
Reaction energy: 6 ± 1 kcal/mol
Barrier: 58 ± 1 kcal/mol

Reactant: N#C[C@@H]1C=CC[C@H]1F
Product: F.N#CC1C=CC=C1
Reaction energy: 11 ± 1 kcal/mol
Barrier: 62 ± 1 kcal/mol

Reactant: N#C[C@@H]1C=CC[C@H]1F
Product: F[C@@H]1CC=C[C@]12C=N2
Reaction energy: 39 ± 1 kcal/mol
Barrier: 77 ± 2 kcal/mol


Reactant: CC1(C)C[SiH2]1.CS/C=C/CO
Product: CS/C=C/CO[SiH2]C(C)(C)C
Reaction energy: -61 ± 1 kcal/mol
Barrier: 22 ± 1 kcal/mol

Reactant: CC1(C)C[SiH2]1.CS/C=C/CO
Product: CSC[C@@H](CO)[Si@@H]1CC1(C)C
Reaction energy: -28 ± 1 kcal/mol
Barrier: 51 ± 1 kcal/mol